Loss of ammonia, calculated (gas phase, electronic energies; products apart, ions in contact; closed-shell steps only; from a machine-learned potential, ±0.03 eV)

(barrier, reaction energy; eV)
- CC(=O)OC/N=C(\N)[O-] → C=C([O-])OCN=C=O.N: 1.65, 0.86
- C[C@](N)(F)C(=C=CO)[C@H](N)O → CC(N)(F)C(=C=CO)C=O.N: 1.80, 0.51
- CC[C@]1(C)NC=C[C@]1(N)O → CCC1(C)NC=CC1=O.N: 1.84, -0.18
- N[C@H]1NN=C2OCC[C@H]2C1=O → N.O=C1C=NN=C2OCCC12: 2.34, 0.71
- C[SiH](F)C(=N)CON → C[SiH](F)C(=N)C=O.N: 2.54, -1.45
- NCCC(O)CF → C=CC(O)CF.N: 2.95, 0.75
- CC#C[C@](C)(N)[C@H](C)N → C=C(C#CC)C(C)N.N: 3.05, 0.63
- C/C=C(\CN(C)N)N=N → C/C=C(\C=N\C)N=N.N: 3.10, -0.59
- CC(S)CNC(=N)N → CC(S)CNC#N.N: 3.11, 0.88
- C[C@H]1C[C@@H](C)[C@@H]1N → CC1=CC(C)C1.N: 3.33, 0.82
- COP(=O)(OC)C(C)CC(N)=O → COP(=O)(OC)C(C)C=C=O.N: 3.69, 1.75
- C[C@]1(CO)OC[C@H]1N → CC1(CO)C=CO1.N: 4.13, 0.94